Computed reactant, transition state and product (electronic energies, gas phase; ±0.02 eV)

C[C@H]1B(ON)[C@@H]1N → CC1C2[NH2+][B-]12ON (ring closure (ring of 3))

16
reactant, positions in Å
C -1.273 1.450 0.384
C -0.051 0.558 0.387
B 0.030 -0.785 -0.332
O -0.237 -2.087 -0.395
N -1.110 -2.600 0.648
C 0.750 0.405 -0.964
N 2.188 0.484 -0.858
H -1.913 1.251 1.243
H -1.876 1.282 -0.509
H -0.996 2.505 0.404
H 0.622 0.696 1.229
H -0.634 -3.454 0.923
H -0.993 -1.951 1.424
H 0.265 0.929 -1.788
H 2.516 1.431 -0.987
H 2.635 -0.093 -1.556

16
transition state, 0.26 eV above the reactant
C -1.482 1.375 0.242
C -0.090 0.785 0.291
B 0.103 -0.601 -0.379
O -0.295 -1.890 -0.504
N -0.643 -2.541 0.747
C 0.591 0.637 -1.084
N 1.860 0.003 -0.705
H -2.028 1.172 1.163
H -2.058 0.944 -0.580
H -1.459 2.457 0.099
H 0.537 1.178 1.092
H 0.168 -3.125 0.936
H -0.613 -1.802 1.448
H 0.508 1.322 -1.913
H 2.485 0.558 -0.134
H 2.338 -0.452 -1.466

16
product, 0.21 eV relative to the reactant
C -1.458 1.411 0.273
C -0.061 0.833 0.271
B 0.165 -0.576 -0.384
O -0.378 -1.832 -0.556
N -0.521 -2.572 0.678
C 0.576 0.684 -1.107
N 1.740 -0.153 -0.700
H -1.955 1.227 1.226
H -2.065 0.955 -0.509
H -1.455 2.490 0.107
H 0.587 1.237 1.055
H 0.431 -2.751 0.991
H -0.903 -1.906 1.347
H 0.628 1.359 -1.945
H 2.392 0.247 -0.034
H 2.199 -0.635 -1.458

Changing bonds at start, saddle and product (Å; atoms numbered as listed): B3-N7 2.56, 1.89, 1.66